Calculated barriers (gas phase, no zero-point energy; relative to the pair in contact; ±3 kJ/mol)

Reactant: NC(=O)/C=C/[N+](=O)[O-].[Cl-]
Product: NC(=O)/C=C\Cl.O=N[O-]
Barrier: 221 kJ/mol

Reactant: NC(=O)/C=C/[N+](=O)[O-].[Cl-]
Product: C#CC(N)=O.O=NO.[Cl-]
Barrier: 246 kJ/mol

Reactant: NC(=O)/C=C/[N+](=O)[O-].[Cl-]
Product: Cl.N=C1C=CO1.O=N[O-]
Barrier: 311 kJ/mol